Computed reactions, easiest found (gas phase, no zero-point energy; relative to separate molecules; closed-shell steps only; from a machine-learned potential, ±0.04 eV)

product, barrier, reaction energy (eV)

Reactions of NO/C(F)=C/O.ON1CPSC1
NOC(F)(CO)ON1CPSC1	1.99	-1.21